Loss of hydrogen chloride, calculated barrier and reaction energy (electronic energies, gas phase; products apart; closed-shell steps only; machine-learned potential)

barrier, reaction energy in eV
OC(Cl)CBr>>Cl.O=CCBr  1.65 ± 0.02  0.56 ± 0.02
CC(Cl)C(F)(F)F>>C=CC(F)(F)F.Cl  2.95 ± 0.02  0.85 ± 0.02
FC(F)(F)OC(Cl)CS>>Cl.FC(F)(F)O/C=C/S  2.42 ± 0.03  0.83 ± 0.03
CSCC(Cl)c1ccncc1>>CS/C=C/c1ccncc1.Cl  2.38 ± 0.03  0.57 ± 0.03
CN(C)CC(Cl)C(F)F>>CN(C)/C=C/C(F)F.Cl  2.74 ± 0.03  0.44 ± 0.03
O=CC(Cl)CC1CC1>>Cl.O=C/C=C\C1CC1  2.62 ± 0.02  0.61 ± 0.02
ClCC(Cl)Cc1ccco1>>Cl.ClC/C=C/c1ccco1  2.68 ± 0.03  0.69 ± 0.03
COC(Cl)CCCl>>Cl.ClC1CCCO1  3.46 ± 0.02  0.00 ± 0.02
CC(=O)CC(Cl)CS(C)(=O)=O>>CC(=O)C/C=C\S(C)(=O)=O.Cl  2.19 ± 0.03  0.85 ± 0.03
NCC(Cl)CCl>>C=C(Cl)CN.Cl  2.88 ± 0.02  0.80 ± 0.02